Loss of hydrogen, calculated reaction energy and barrier (gas phase, electronic energies; products apart, ions in contact; closed-shell steps only; machine-learned potential, ±2 kJ/mol)

reaction energy, barrier in kJ/mol
BCC(O)(S)OC → OC1(S)CBCO1.[H][H]: 26, 109
C=C1[BH2-][OH+]C(O)C1 → C=C1BOC(O)C1.[H][H]: -69, 114
NCN(S)CCC=O → NC/[N+]([S-])=C/CC=O.[H][H]: 114, 221
CCC(S)[SiH2]CS → CC[C@H]1S[Si@@H]1CS.[H][H]: 56, 243
[OH+]=Cc1ccccc1 → [H][H].[O+]#Cc1ccccc1: 114, 370
BNCCC(C)CO → BNCCC(C)C=O.[H][H]: 100, 378